Calculated relative energies of isomers, kJ/mol (gas phase, no zero-point energy; best shapes found; machine-learned potential)

C=C/N=C/C(=O)N(C)O < CN(O)C(=O)C1CC=N1 < CN(O)/C(O)=C1/CC=N1
0, 23 ± 3, 125 ± 3

CSC/C(=N/O)P(C)C < CSCC(N=O)P(C)C < CSCC(C)P(C)N=O < C/[S+]=C\C(N[O-])P(C)C < C/[S+]=C/C(N[O-])P(C)C
0, 70 ± 3, 70 ± 9, 170 ± 3, 197 ± 9

ClCCC1=CC=CSB1 < ClCCBc1cccs1 < Cl[C@H]1CB[C@@H]2SC=C[C@@H]12 < ClC/C=[BH-]/C1=[S+]CC=C1 < ClC1C[BH-]1C1=[S+]C=CC1 < S=CC=C=CBCCCl
0, 56 ± 3, 145 ± 3, 214 ± 3, 235 ± 3, 263 ± 3

COC(=O)C/C(=N/O)SC < COC1(O)CC(SC)=NO1 < COC(=O)CC(N=O)SC < CO/C(O)=C\C(N=O)SC < CO/C([O-])=C\C([NH+]=O)SC
0, 19 ± 3, 68 ± 3, 181 ± 3, 193 ± 3